Calculated relative energies of isomers, kcal/mol (electronic energies, gas phase; best shapes found; from a machine-learned potential, ±0.4 kcal/mol)

CBC=C=CO  0.0
C#CC(O)BC  8.6
C=C1OC1BC  8.7
C/C=C1/BC1O  22.0